[1,5] hydrogen shift, calculated reaction energy and barrier (electronic energies, gas phase; closed-shell steps only)

(reaction energy, barrier; kJ/mol)
NC1=CC=NSC1 | N=C1C=CNSC1 | 22 ± 2 | 277 ± 2
C/C=C\C(F)=C\C | C=C/C(F)=C\CC | 7 ± 2 | 322 ± 9
C/C(O)=C1/C(=O)C=CC1F | C/C(O)=C1/C(O)=CC=C1F | 69 ± 3 | 485 ± 3
CC1=C(S)C(N)=C(O)C1 | C=C1CC(O)C(N)=C1S | -13 ± 3 | 298 ± 3
CC1=CCC(O)C=N1 | CC1=NCC(O)C=C1 | -9 ± 2 | 171 ± 2
CC1(C(=O)Br)C=C=CC=C1 | CC1(C(=O)Br)C#CC=CC1 | 48 ± 3 | 210 ± 3
CC1=NC(N)=C(F)C1 | CC1=CC(F)C(N)=N1 | -21 ± 2 | 157 ± 2
C=CC1=C(C)CC1C | C/C=C1/C(C)=CC1C | 9 ± 1 | 337 ± 1
BrC1OC2=C1CC=N2 | Br[C@@H]1OC2=NC=C[C@H]21 | -60 ± 2 | 134 ± 2
CCC(=C=C=O)C(C)(N)F | C/C=C(\C#CO)C(C)(N)F | 62 ± 3 | 333 ± 3
C/C(O)=C\C=C/S | CC(O)/C=C\C=S | 22 ± 2 | 125 ± 2
CC1=C(C(Cl)=C=O)CC1 | C=C1CC/C1=C(\Cl)C=O | -31 ± 3 | 142 ± 3
C=NC1CN=NC=C1Cl | C=N[C@@H]1C=NN=C[C@H]1Cl | -26 ± 3 | 171 ± 3